Computed activation energies (gas phase, electronic energies; relative to separate molecules; closed-shell steps only)

{"reactant": "CC1CN(C)C/C(=N\\N)N1[SiH3]", "reactions_kcal_mol": [{"product": "C=CCN(C)C/C(=N\\N)N[SiH3]", "barrier": 82.3, "error": 0.8}, {"product": "C/C=C/N(C)C/C(=N\\N)N[SiH3]", "barrier": 88.4, "error": 0.8}]}

---

{"reactant": "C=C(OC)C(=C)C(C)C", "reactions_kcal_mol": [{"product": "COC1=C(C(C)C)CC1", "barrier": 44.7, "error": 0.4, "type": "ring closure (ring of 4)"}, {"product": "C=C=C(C)C(C)C.C=O", "barrier": 64.8, "error": 0.4, "type": "loss of formaldehyde"}, {"product": "C=C(OC)[C@@]1(C)C[C@H]1C", "barrier": 83.2, "error": 2.0}]}

---

{"reactant": "COC(N)F", "reactions_kcal_mol": [{"product": "COC=N.F", "barrier": 37.3, "error": 0.4, "type": "loss of hydrogen fluoride"}, {"product": "CO.N=CF", "barrier": 61.0, "error": 0.4, "type": "loss of methanol"}, {"product": "CF.NC=O", "barrier": 75.0, "error": 0.4, "type": "loss of fluoromethane"}, {"product": "COC(=N)F.[H][H]", "barrier": 100.8, "error": 0.4, "type": "loss of hydrogen"}, {"product": "CC(N)OF", "barrier": 108.9, "error": 0.5}]}

---

{"reactant": "FC1=NCCN1.NOC(P)Br", "reactions_kcal_mol": [{"product": "FC1(NOC(P)Br)NCCN1", "barrier": 44.6, "error": 0.8, "type": "addition"}, {"product": "NO[C@@H](Br)PN1CCN[C@@H]1F", "barrier": 61.2, "error": 0.9, "type": "addition"}]}

---

{"reactant": "CCC(Br)C[O-]", "reactions_kcal_mol": [{"product": "CCC1CO1.[Br-]", "barrier": 2.1, "error": 0.4, "type": "loss of bromide"}, {"product": "CCCC=O.[Br-]", "barrier": 17.8, "error": 0.5, "type": "loss of bromide"}, {"product": "CC[C-](Br)CO", "barrier": 36.2, "error": 0.4, "type": "[1,3] hydrogen shift"}]}

---

{"reactant": "CC1C=C[SiH2]N1", "reactions_kcal_mol": [{"product": "C=C/C=C\\[SiH2]N", "barrier": 73.2, "error": 0.4}, {"product": "C.c1c[nH][siH]c1", "barrier": 79.0, "error": 0.5, "type": "loss of methane"}, {"product": "C1[SiH2]N[C@@H]2C[C@H]12", "barrier": 82.9, "error": 0.4}, {"product": "C=C[SiH2]/N=C\\C", "barrier": 94.0, "error": 0.4}]}